Computed reactions, easiest found (gas phase, electronic energies; reactants and products apart; ±4 kJ/mol)

product, reaction energy, barrier (kJ/mol)

Start: C=C(O)C(C)N.N=CC(=N)C=S
CC(N)C(=O)CSCC(=N)C=N	-130	73
C[C@@H](N)[C@@]1(O)CNC(C=S)=CN1	-197	97
C[C@@H](N)[C@@]1(O)CNC=C(C=S)N1	-196	112
C=C(O)[C@@H](C)N[C@H](N)C(=N)C=S	-67	207

Start: Cl[C@@H]1C[C@H]2O[C@@H](Br)[C@@H]12
ClC1C=CC1.O=CBr	28	228
O[C@@H](Br)C1=CC[C@H]1Cl	-37	489